Lowest calculated barriers found (gas phase, no zero-point energy; products apart; closed-shell steps only; ±3 kJ/mol)

Start: C[C@@H](O)[C@]1(C)C=C[C]N1

| product | barrier (kJ/mol) | reaction energy (kJ/mol) | kind |
|---|---|---|---|
| CC=O.Cc1ccc[nH]1 | 128 | -144 | loss of acetaldehyde |
| C/C(=C\C=C=N)C(C)O | 137 | -45 | ring opening |
| C/C(=C/C=C=N)C(C)O | 141 | -44 | ring opening |
| C[C@@H](O)[C@]1(C)C=CC=N1 | 184 | -148 | [1,2] hydrogen shift |
| C[C@@H](O)[C@]1(C)C=C=CN1 | 361 | +91 | [1,2] hydrogen shift |


Start: C=C1OC[C@@H](C)[C@@H](F)O1

| product | barrier (kJ/mol) | reaction energy (kJ/mol) | kind |
|---|---|---|---|
| C=C(C)C(F)OC(C)=O | 258 | -69 |  |
| C#COC[C@@H](C)[C@H](O)F | 351 | +150 |  |
| C=COCC(C)C(=O)F | 386 | -30 |  |